Computed reactions, easiest found (gas phase, electronic energies; products apart; closed-shell steps only)

N#Cc1ccc(COC(=N)C[N+](=O)[O-])cc1
1. N#Cc1ccc(COC(=N)/C=[N+](/[O-])O)cc1; barrier 63.5 ± 1.1 kcal/mol, reaction energy 8.7 ± 1.1 kcal/mol
2. N#Cc1ccc(COC(=N)CON=O)cc1; barrier 67.5 ± 1.1 kcal/mol, reaction energy -0.6 ± 1.1 kcal/mol
CC(=N)OCc1ccc(Cl)cc1
1. C=C1C=CC(Cl)=CC1NC(C)=O; barrier 48.1 ± 0.8 kcal/mol, reaction energy 13.4 ± 0.8 kcal/mol
2. C.N#COCc1ccc(Cl)cc1; barrier 107.5 ± 0.8 kcal/mol, reaction energy 25.8 ± 0.8 kcal/mol
N=C(CCO)OCCO
1. NC1(CCO)OCCO1; barrier 42.2 ± 0.6 kcal/mol, reaction energy -2.3 ± 0.6 kcal/mol
2. C=CO.NC(=O)CCO; barrier 55.4 ± 0.6 kcal/mol, reaction energy -1.5 ± 0.6 kcal/mol
3. NC1(OCCO)CCO1; barrier 62.0 ± 0.6 kcal/mol, reaction energy 16.6 ± 0.6 kcal/mol
4. C=CC(=N)OCCO.O; barrier 69.9 ± 0.6 kcal/mol, reaction energy 11.2 ± 0.6 kcal/mol
5. C=CO.N=C(O)CCO; barrier 76.8 ± 0.6 kcal/mol, reaction energy 12.1 ± 0.6 kcal/mol
6. C=COC(=N)CCO.O; barrier 78.7 ± 0.6 kcal/mol, reaction energy 13.4 ± 0.6 kcal/mol
7. OCC/C=N\OCCO; barrier 131.2 ± 0.7 kcal/mol, reaction energy 40.5 ± 0.6 kcal/mol
CC(=N)OCC=O
1. CC(=N)O/C=C\O; barrier 34.0 ± 0.5 kcal/mol, reaction energy 5.9 ± 0.5 kcal/mol
2. C=C1NC(O)CO1; barrier 47.4 ± 0.5 kcal/mol, reaction energy 3.5 ± 0.5 kcal/mol
3. CC(=O)NCC=O; barrier 54.7 ± 0.5 kcal/mol, reaction energy -18.1 ± 0.5 kcal/mol
4. CC1NC(=O)CO1; barrier 63.6 ± 0.5 kcal/mol, reaction energy -17.3 ± 0.5 kcal/mol
5. CC1(N)OCC1=O; barrier 65.1 ± 0.5 kcal/mol, reaction energy 8.8 ± 0.5 kcal/mol
6. C=C=O.CC(N)=O; barrier 69.4 ± 0.5 kcal/mol, reaction energy -0.6 ± 0.5 kcal/mol
7. CC(=N)O/C=C/O; barrier 71.1 ± 0.5 kcal/mol, reaction energy 10.8 ± 0.5 kcal/mol
CC(=O)OCC(=N)OCC1CO1
1. CC(=O)OCC(=N)OCCC=O; barrier 61.9 ± 2.2 kcal/mol, reaction energy -23.2 ± 0.8 kcal/mol
2. CC(=O)COC(=N)COC(C)=O; barrier 61.9 ± 2.2 kcal/mol, reaction energy -26.6 ± 0.8 kcal/mol
3. C=C1OC[C@](N)(OC[C@H]2CO2)O1; barrier 64.8 ± 0.8 kcal/mol, reaction energy 20.3 ± 0.8 kcal/mol
4. CC(=O)/N=C(\CO)OCC1CO1; barrier 76.2 ± 0.9 kcal/mol, reaction energy 6.7 ± 0.8 kcal/mol
5. C[C@]1(O)NC(OC[C@H]2CO2)=CO1; barrier 76.6 ± 0.8 kcal/mol, reaction energy 24.0 ± 0.8 kcal/mol
6. CC(=O)OC=C=N.OCC1CO1; barrier 84.9 ± 0.8 kcal/mol, reaction energy 43.2 ± 0.8 kcal/mol
C=CCCC(=N)OCP(C)C
1. CP(C)COC1=NCCCC1; barrier 72.8 ± 0.8 kcal/mol, reaction energy -15.0 ± 0.8 kcal/mol
2. C=CCC=C=N.CP(C)CO; barrier 82.6 ± 0.8 kcal/mol, reaction energy 38.9 ± 0.8 kcal/mol